Computed reactions, easiest found (gas phase, no zero-point energy; closed-shell steps only)

reactant: C#CB(CC)CC
product: C#CB(C)CCC
barrier: 61.9 ± 0.5 kcal/mol
reaction energy: -2.4 ± 0.5 kcal/mol

reactant: C#CB(CC)CC
product: CCB1C=C1CC
barrier: 83.7 ± 2.1 kcal/mol
reaction energy: -2.0 ± 0.5 kcal/mol